Calculated barriers (gas phase, no zero-point energy; relative to separate molecules; closed-shell steps only; machine-learned potential, ±0.6 kcal/mol)

**C#C[C@@H]1[C@H](O)ON1C**
→ C#CC(C=O)N(C)O: barrier 44 kcal/mol
→ C#C/C(=C/O)N(C)O: barrier 79 kcal/mol

**N=C1C(=O)N=C=C2CC12**
→ N=C=CCC#CN=C=O: barrier 28 kcal/mol
→ N=C1CC=C=C=NC1=O: barrier 84 kcal/mol

**BC(=C)C1=CC1.CC1=NN2CC12**
→ BC1=C2C[C@@H]2N2N3C[C@@H]3[C@@]2(C)C1: barrier 20 kcal/mol

**CC[C@@H]1C=C[C@]1(C)N**
→ CC/C=C\C=C(/C)N: barrier 29 kcal/mol
→ CC/C=C/C=C(/C)N: barrier 38 kcal/mol
→ C=C1C=CC1CC.N: barrier 75 kcal/mol
→ CC[C@@H]1C[C@@H]2N[C@]12C: barrier 79 kcal/mol